Calculated relative energies of isomers, eV (gas phase, electronic energies; best shapes found)

isomer,energy
C#C/C=C\C(=C)OC(=C)C,0.00
C=C(C)OC1=CC=C=CC1,0.48 ± 0.02
C#C/C=C\[C-]1CCC(C)=[O+]1,0.87 ± 0.09

isomer,energy
CSCC(C)(O)PCO,0.00
COC(C)(CS)PCO,0.52 ± 0.03
C=[PH](O)C(C)(CS)OC,0.65 ± 0.03